Loss of carbon dioxide: 10 computed examples (electronic energies, gas phase; products apart; closed-shell steps only)

barrier, reaction energy in kcal/mol
O=C1OSC(=O)C1F | O=C1SC1F.O=C=O | 69.7 ± 2.1 | -11.8 ± 0.6
CN(C)C(CO)CCC(=O)O | CCC(CO)N(C)C.O=C=O | 81.0 ± 0.8 | -3.1 ± 0.8
O=C(O)CC(CO)CC(F)(F)F | CC(CO)CC(F)(F)F.O=C=O | 78.2 ± 0.8 | -4.8 ± 0.8
CC1COSC(=O)O1 | CCC1OS1.O=C=O | 65.6 ± 0.6 | 1.0 ± 0.6
CP(C)CC(CO)CC(=O)O | CC(CO)CP(C)C.O=C=O | 77.7 ± 0.8 | -3.7 ± 0.8
C=C(N)C(F)(CC)OC=O | CC/C(F)=C(\C)N.O=C=O | 52.6 ± 0.7 | -15.6 ± 0.7
O=C(O)[C@@H](CO)C[C@@H]1CO1 | O=C=O.OCCCC1CO1 | 76.8 ± 0.4 | -5.5 ± 0.4
CC(=O)OCC(CO)CC(=O)O | CC(=O)OCC(C)CO.O=C=O | 75.9 ± 0.5 | -5.4 ± 0.5
C/C(=C\S)CCC(=O)O | CC/C(C)=C/S.O=C=O | 76.5 ± 0.6 | -4.6 ± 0.6
CC#CC(CO)CCC(=O)O | CC#CC(CC)CO.O=C=O | 74.4 ± 0.4 | -4.9 ± 0.5